Calculated reactions, lowest barriers found (gas phase, no zero-point energy; relative to the pair in contact; products in contact)

{"reactant": "C=C/C=C/P(C)C.C=[NH2+]", "reactions_kcal_mol": [{"product": "C=C[CH+]C=[PH](C)C.C=N", "reaction_energy": -7.2, "barrier": 1.5, "error": 0.6, "type": "hydrogen transfer between molecules"}, {"product": "C=C[CH+]C=P(C)(C)CN", "reaction_energy": -35.8, "barrier": 10.0, "error": 0.6, "type": "addition"}]}

{"reactant": "C=C/C=C\\S.C=[NH2+]", "reactions_kcal_mol": [{"product": "SC1C=CCC[NH2+]1", "reaction_energy": -37.7, "barrier": 5.5, "error": 0.5, "type": "[4+2] cycloaddition"}]}

{"reactant": "C=C/C=C\\CC.C=[NH2+]", "reactions_kcal_mol": [{"product": "CCC1C=CCC[NH2+]1", "reaction_energy": -46.0, "barrier": 3.3, "error": 0.6, "type": "[4+2] cycloaddition"}, {"product": "CCC1C=CC[NH2+]C1", "reaction_energy": -42.8, "barrier": 4.3, "error": 0.6, "type": "[4+2] cycloaddition"}, {"product": "C=C=CC(CC)C[NH3+]", "reaction_energy": -14.5, "barrier": 15.4, "error": 0.6, "type": "addition"}, {"product": "C=CCC(CC)[NH+]=C", "reaction_energy": -23.6, "barrier": 28.8, "error": 0.6, "type": "addition"}]}

{"reactant": "C=C/C=C/c1ccc(C#N)cc1.C=[NH2+]", "reactions_kcal_mol": [{"product": "C/C=C\\C(C=[NH2+])c1ccc(C#N)cc1", "reaction_energy": -23.6, "barrier": 20.4, "error": 1.0, "type": "addition"}]}

{"reactant": "C#C/C=C\\C=C.C=[NH2+]", "reactions_kcal_mol": [{"product": "C=CC1C=C=C[NH2+]C1", "reaction_energy": 3.2, "barrier": 24.1, "error": 0.6, "type": "[4+2] cycloaddition"}, {"product": "C1=CCC=C[CH+]1.C=N", "reaction_energy": -28.5, "barrier": 34.4, "error": 0.6}, {"product": "C=CC=C=C=C[NH2+]C", "reaction_energy": -7.4, "barrier": 40.9, "error": 0.6, "type": "addition"}]}

{"reactant": "C=C/C=C/C(C)(C)C.C=[NH2+]", "reactions_kcal_mol": [{"product": "C=[NH+]C(/C=C\\C)C(C)(C)C", "reaction_energy": -22.9, "barrier": 16.6, "error": 0.8, "type": "addition"}, {"product": "C=CC(C=[NH2+])CC(C)(C)C", "reaction_energy": -25.9, "barrier": 55.7, "error": 0.7, "type": "addition"}]}